Lowest calculated barriers found (electronic energies, gas phase; products apart; closed-shell steps only; ±0.4 kcal/mol)

BrC1C[SiH2]S1
  S=CC[SiH2]Br   Ea = 38.3 kcal/mol, reaction energy -10.8 kcal/mol
  C=CBr.[SiH2]=S   Ea = 39.1 kcal/mol, reaction energy 31.9 kcal/mol  (retro-[2+2] cycloaddition)
  Br.C1=CS[SiH2]1   Ea = 42.7 kcal/mol, reaction energy 20.4 kcal/mol  (loss of hydrogen bromide)
  BrCC1[SiH2]S1   Ea = 58.3 kcal/mol, reaction energy 7.2 kcal/mol

---

CO[C@]1(OC(C)=N)C[C@H]1N
  COC(C)(C=N)OC(C)=N   Ea = 55.7 kcal/mol, reaction energy -13.7 kcal/mol
  CC(=N)O.CO[C]CC=N   Ea = 67.0 kcal/mol, reaction energy 45.8 kcal/mol